Isomers by computed energy, kcal/mol (gas phase, no zero-point energy; best shapes found; from a machine-learned potential, ±0.8 kcal/mol)

isomer,energy
FC(F)[C@@H]1C=C[C@@H]2CC[C@H]1C2,0.0
CC[C@H]1C=C[C@@H](C(F)F)C=C1,10.6
C=C[C@@H]1C=C[C@H](C(F)F)CC1,13.7
CC[C@@H]1[C@@H]2C=C(C(F)F)C[C@@H]21,22.4

isomer,energy
CC[C@H]1C=C[C@@H](C#N)C=C1,0.0
CCC1=C[C@@H]2[C@H](C#N)[C@@H]2C1,4.7
CC[C@@H]1[C@@H]2C=C(C#N)C[C@@H]21,6.0